Calculated reactions (electronic energies, gas phase; products apart; closed-shell steps only; from a machine-learned potential)

reactant: C/C=C/[C@](C)(F)[C@H:1](Cl)[S:2][Cl:3]
product: C/C=C/C(C)(F)[C:1](Cl)=[S:2].[ClH:3]
bonds: broken C1-H4, S2-Cl3; formed Cl3-H4
barrier: 60.9 ± 0.7 kcal/mol
reaction energy: 8.8 ± 0.7 kcal/mol

reactant: C/C=[CH:1]/[C@@:2](C)([C@H](Cl)SCl)[F:3]
product: CC=[C:1]=[C:2](C)C(Cl)SCl.[FH:3]
bonds: broken C1-H4, C2-F3; formed F3-H4
barrier: 70.2 ± 0.7 kcal/mol
reaction energy: 22.1 ± 0.7 kcal/mol

* * *

reactant: O=NC1=C2CC2=[CH:1][CH2:2]1
product: O=NC1=[CH:2][CH2:1]C2=C1C2
bonds: broken C2-H3; formed C1-H3
barrier: 30.4 ± 0.6 kcal/mol
reaction energy: -0.5 ± 2.1 kcal/mol

reactant: O=N[C:1]1=C2CC2=C[CH2:2]1
product: O=N[CH:1]1C2=C(C=[CH:2]1)C2
bonds: broken C2-H3; formed C1-H3
barrier: 33.2 ± 0.6 kcal/mol
reaction energy: 4.4 ± 0.6 kcal/mol

* * *

reactant: CCC[C@]([CH3:1])([SH:2])[C:3]([C@@H](C)O)=[NH:4]
product: CCC[C@]1([CH3:1])[S:2][C@@:3]1([C@@H](C)O)[NH2:4]
bonds: broken C1-H5, S2-H6; formed C1-H6, S2-C3, N4-H5
barrier: 70.3 ± 0.8 kcal/mol
reaction energy: -1.2 ± 0.8 kcal/mol

reactant: CCC[C@](C)(S)C(=N)[C@@H:1]([CH3:2])[OH:3]
product: CCCC(C)(S)C(=N)[CH:1]=[CH2:2].[OH2:3]
bonds: broken C1-O3, C2-H4; formed O3-H4
barrier: 71.7 ± 0.8 kcal/mol
reaction energy: 14.7 ± 0.8 kcal/mol

reactant: CCC[C@](C)(S)[C:1](=N)[C@@H:2](C)[OH:3]
product: CCCC(C)(S)[CH:1]=N.C[CH:2]=[O:3]
bonds: broken C1-C2, O3-H4; formed C1-H4
barrier: 90.2 ± 0.8 kcal/mol
reaction energy: 15.1 ± 0.8 kcal/mol